Isomers by computed energy, kcal/mol (gas phase, no zero-point energy; best shapes found; from a machine-learned potential, ±0.6 kcal/mol)

| isomer | energy |
|---|---|
| CP1C/C(=C\O)CO1 | 0.0 |
| CPC/C(C=O)=C\O | 10.8 |
| CPCC(C=O)C=O | 16.3 |

---

| isomer | energy |
|---|---|
| CCC1=C([Si@@H](C)F)[C@H]1C | 0.0 |
| CCC1=C(F)[Si@H](C)[C@H]1C | 24.0 |
| C/C=C(CC)/C(F)=[SiH]/C | 52.3 |
| C/C=C(CC)\C(F)=[SiH]\C | 54.7 |
| C=[SiH]C(C)/C(=C/F)CC | 55.9 |
| CC[C@H]1[C@]2(F)[Si@H](C)[C@]12C | 59.3 |